Calculated reactions, lowest barriers found (electronic energies, gas phase; products apart; ±0.7 kcal/mol)

Start: N/C(O)=C/C(=O)CC(=O)O
* NC(=O)/C=C(\O)CC(=O)O, barrier 0.6 kcal/mol, ΔE = -5.4 kcal/mol
* [NH3+]/C([O-])=C/C(=O)CC(=O)O, barrier 51.1 kcal/mol, ΔE = +30.4 kcal/mol
* CC(=O)O.NC(=O)C=C=O, barrier 56.0 kcal/mol, ΔE = +18.7 kcal/mol
* N.O=C=CC(=O)CC(=O)O, barrier 56.8 kcal/mol, ΔE = +28.4 kcal/mol
* N=C(O)CC(=O)CC(=O)O, barrier 73.7 kcal/mol, ΔE = +9.1 kcal/mol
Start: C=CC/C(O)=C/C(=O)CC(N)=O
* C=CCC(=O)/C=C(\O)CC(N)=O, barrier 3.8 kcal/mol, ΔE = +1.2 kcal/mol
* NC(=O)CC(=O)[C@@H]1CC=C[C@@H]1O, barrier 79.9 kcal/mol, ΔE = -0.5 kcal/mol
Start: CC(=O)N/C(O)=C\C(=O)C[Si](C)(C)C
* CC(=O)/N=C(O)/C=C(\O)C[Si](C)(C)C, barrier 8.9 kcal/mol, ΔE = +3.1 kcal/mol
Start: CC(=O)/C=C(/O)NC(C)=O
* CC(=O)/N=C(O)/C=C(/C)O, barrier 5.3 kcal/mol, ΔE = +2.5 kcal/mol
* CC(=N)O.CC(=O)C=C=O, barrier 37.7 kcal/mol, ΔE = +38.5 kcal/mol
* CC(=O)C=C=NC(C)=O.O, barrier 79.3 kcal/mol, ΔE = +45.4 kcal/mol